Lowest calculated barriers found (gas phase, no zero-point energy; products apart; closed-shell steps only; from a machine-learned potential)

{
 "reactant": "O=Cc1ccc(C2CC2)s1",
 "reactions_kcal_mol": [
  {
   "product": "C=CCc1ccc(C=O)s1",
   "reaction_energy": -4.5,
   "barrier": 60.8,
   "error": 2.1
  },
  {
   "product": "C/C=C/c1ccc(C=O)s1",
   "reaction_energy": -10.3,
   "barrier": 61.1,
   "error": 2.1
  },
  {
   "product": "C=C(C)c1ccc(C=O)s1",
   "reaction_energy": -10.2,
   "barrier": 72.8,
   "error": 2.1
  },
  {
   "product": "C=C/C=C1\\CC=C(C=O)S1",
   "reaction_energy": 10.7,
   "barrier": 74.2,
   "error": 0.7
  },
  {
   "product": "O=CC12C=CC(=CCC1)S2",
   "reaction_energy": 45.9,
   "barrier": 84.0,
   "error": 2.1,
   "type": "[1,5] shift of a group"
  },
  {
   "product": "O=C[C@@H]1C=CC2(S1)[C@H]1C[C@@H]12",
   "reaction_energy": 47.4,
   "barrier": 99.0,
   "error": 0.7
  },
  {
   "product": "O=CC=C=CC(=S)C1CC1",
   "reaction_energy": 44.0,
   "barrier": 109.3,
   "error": 0.8
  }
 ]
}
{
 "reactant": "CS(=O)(=O)c1ccc(N)s1",
 "reactions_kcal_mol": [
  {
   "product": "C=S(=O)(O)c1ccc(N)s1",
   "reaction_energy": 47.6,
   "barrier": 64.6,
   "error": 0.7,
   "type": "[1,3] hydrogen shift"
  },
  {
   "product": "CS(=O)(=O)C1C=CC(=N)S1",
   "reaction_energy": 5.8,
   "barrier": 102.6,
   "error": 0.8,
   "type": "[1,5] hydrogen shift"
  }
 ]
}
{
 "reactant": "NC(=O)c1ccc(O)s1",
 "reactions_kcal_mol": [
  {
   "product": "N=C(O)c1ccc(O)s1",
   "reaction_energy": 11.8,
   "barrier": 45.4,
   "error": 0.6,
   "type": "[1,3] hydrogen shift"
  },
  {
   "product": "NC(=O)C1=CCC(=O)S1",
   "reaction_energy": -2.9,
   "barrier": 67.4,
   "error": 0.6,
   "type": "[1,3] hydrogen shift"
  },
  {
   "product": "N=C=O.Oc1cccs1",
   "reaction_energy": 18.9,
   "barrier": 70.0,
   "error": 0.6,
   "type": "loss of isocyanic acid"
  },
  {
   "product": "NC(=O)/C(S)=C/C=C=O",
   "reaction_energy": 20.8,
   "barrier": 71.4,
   "error": 0.6
  }
 ]
}
{
 "reactant": "CC#Cc1ccc(CCO)s1",
 "reactions_kcal_mol": [
  {
   "product": "CC1=C=C=CC=C(CCO)S1",
   "reaction_energy": 54.8,
   "barrier": 88.5,
   "error": 0.8,
   "type": "[1,3] shift of a group"
  },
  {
   "product": "C=O.CC#Cc1ccc(C)s1",
   "reaction_energy": 18.1,
   "barrier": 91.8,
   "error": 0.8,
   "type": "loss of formaldehyde"
  },
  {
   "product": "CC#CC1C=C/C(=C\\CO)S1",
   "reaction_energy": 21.1,
   "barrier": 95.3,
   "error": 0.8,
   "type": "[1,5] hydrogen shift"
  }
 ]
}
{
 "reactant": "COc1ccc(S(C)(=O)=O)s1",
 "reactions_kcal_mol": [
  {
   "product": "C=S(=O)(O)c1ccc(OC)s1",
   "reaction_energy": 47.6,
   "barrier": 65.6,
   "error": 0.8,
   "type": "[1,3] hydrogen shift"
  },
  {
   "product": "COC=C=CC(=S)S(C)(=O)=O",
   "reaction_energy": 46.9,
   "barrier": 82.5,
   "error": 0.8
  },
  {
   "product": "COC1=CCC2(CS2(=O)=O)S1",
   "reaction_energy": 36.7,
   "barrier": 90.1,
   "error": 0.8
  },
  {
   "product": "COC(=S)C1C=C=S(C)(=O)O1",
   "reaction_energy": 65.9,
   "barrier": 106.7,
   "error": 2.2,
   "type": "sigmatropic shift"
  },
  {
   "product": "C=O.CS(=O)(=O)c1cccs1",
   "reaction_energy": 10.2,
   "barrier": 107.6,
   "error": 2.1,
   "type": "loss of formaldehyde"
  }
 ]
}
{
 "reactant": "COCc1ccc(CO)s1",
 "reactions_kcal_mol": [
  {
   "product": "C=C1CC=C(CO)S1.C=O",
   "reaction_energy": 28.0,
   "barrier": 59.1,
   "error": 0.7,
   "type": "loss of formaldehyde"
  },
  {
   "product": "COCC1=CCC2(CO2)S1",
   "reaction_energy": 29.9,
   "barrier": 75.7,
   "error": 0.7
  },
  {
   "product": "C=O.COCc1cccs1",
   "reaction_energy": 19.7,
   "barrier": 82.6,
   "error": 0.7,
   "type": "loss of formaldehyde"
  },
  {
   "product": "COCC1C=C/C(=C/O)S1",
   "reaction_energy": 10.6,
   "barrier": 88.9,
   "error": 0.7,
   "type": "[1,5] hydrogen shift"
  }
 ]
}